Lowest calculated barriers found (electronic energies, gas phase; products apart; closed-shell steps only; machine-learned potential)

reaction, barrier, reaction energy (kcal/mol)
COCO[SiH2]c1ccc(N)cc1>>COCO[SiH2]C1=CCC(=N)C=C1  81.0 ± 0.8  +28.0 ± 0.8
COCO[SiH2]c1ccc(N)cc1>>COCO[SiH2]C1=CCC(N)=C=C1  108.0 ± 0.8  +71.4 ± 0.9
OCO[SiH3]>>C=O.O[SiH3]  35.3 ± 0.3  +14.6 ± 0.3
OCO[SiH3]>>O=CO.[SiH4]  66.8 ± 0.3  +25.7 ± 0.3
OCO[SiH3]>>O=CO[SiH3].[H][H]  83.4 ± 0.3  +11.0 ± 0.3
C=CCCO[SiH3]>>CC1CCO[SiH2]1  51.1 ± 0.4  -23.3 ± 0.4
C=CCCO[SiH3]>>C1CC[SiH2]OC1  51.6 ± 0.4  -28.1 ± 0.4
C=CCCO[SiH3]>>C=CC=C.O[SiH3]  67.0 ± 0.4  +9.7 ± 0.4
C=CCCO[SiH3]>>C=C1CCO[SiH2]1.[H][H]  69.6 ± 0.4  +13.1 ± 0.4
C=CCCO[SiH3]>>[SiH3]OCC1CC1  77.2 ± 0.4  +5.2 ± 0.4
C=CCCO[SiH3]>>C=C([SiH3])CCO  81.8 ± 0.5  +22.2 ± 0.4
Cc1ccc([SiH2]OCCC#N)cc1>>C=CC#N.Cc1ccc([SiH2]O)cc1  65.3 ± 0.9  +14.1 ± 0.9
Cc1ccc([SiH2]OCCC#N)cc1>>CC1C=CC(=[SiH]OCCC#N)C=C1  84.5 ± 1.0  +51.5 ± 0.9
Cc1ccc([SiH2]OCCC#N)cc1>>CC1=C[C@@H]2C(=CC1)[Si@@H]2OCCC#N  106.2 ± 0.9  +54.6 ± 0.9
NCO[SiH2]c1ccc(C(F)(F)F)cc1>>C=N.O[SiH2]c1ccc(C(F)(F)F)cc1  48.1 ± 1.0  +16.6 ± 1.0
NCO[SiH2]c1ccc(C(F)(F)F)cc1>>FC(F)(F)C1=CC=C2CC1NCO[SiH2]2  94.0 ± 1.0  +28.9 ± 1.0
[SiH3]OCCl>>C=O.[SiH3]Cl  38.9 ± 0.3  +12.6 ± 0.3
[SiH3]OCCl>>O=CCl.[SiH4]  76.0 ± 0.3  +36.8 ± 0.3
[SiH3]OCCl>>ClC1O[SiH2]1.[H][H]  87.5 ± 0.3  +49.3 ± 0.3
CO[SiH2]c1cccs1>>C=O.[SiH3]c1cccs1  77.1 ± 0.6  +49.2 ± 0.6
CO[SiH2]c1cccs1>>C[O+]=[SiH-].c1ccsc1  82.1 ± 2.1  +48.7 ± 0.6
CO[SiH2]c1cccs1>>CO[SiH2]c1cc[c-][sH+]1  88.3 ± 0.6  +80.7 ± 0.6
CO[SiH2]c1cccs1>>CO[SiH]1C=CC=CS1  89.6 ± 0.6  -8.4 ± 0.6
CO[SiH2]c1cccs1>>CO[SiH2]C=C=CC=S  98.3 ± 0.6  +46.0 ± 0.6
COC(=O)[SiH2]OCc1ccc(C)cc1>>CO[SiH2]OCc1ccc(C)cc1.[C-]#[O+]  30.2 ± 1.0  -14.7 ± 1.0
COC(=O)[SiH2]OCc1ccc(C)cc1>>C=O.Cc1ccc(CO[SiH2][C]O)cc1  104.1 ± 1.0  +94.2 ± 2.2
C=C(C)CO[SiH2]CO>>C=C(C)C.O=[SiH]CO  53.6 ± 0.6  +22.2 ± 0.6
C=C(C)CO[SiH2]CO>>C=C(C)CO[SiH](C)O  59.9 ± 0.6  -54.5 ± 0.6
C=C(C)CO[SiH2]CO>>CC1COC[SiH2]OC1  62.3 ± 0.6  -6.8 ± 0.6
c1ccc(OCO[SiH2]c2ccncc2)cc1>>C1=NCC=C2[C@@H]1[Si@@H]2OCOc1ccccc1  98.6 ± 1.1  +51.5 ± 1.2
C#CC[SiH2]OC>>C=C=C[SiH2]OC  39.7 ± 0.4  -3.1 ± 0.4
C#CC[SiH2]OC>>C=C=C.C[O+]=[SiH-]  51.1 ± 0.4  +45.3 ± 0.4
C#CC[SiH2]OC>>CO/C=C1/C[SiH2]1  80.1 ± 0.4  +40.7 ± 0.4
CC(=O)O[SiH2]OCS>>C=S.CC(=O)O[SiH2]O  46.4 ± 0.6  +14.3 ± 0.6
CC(=O)O[SiH2]OCS>>CC(=O)SCO[SiH2]O  51.7 ± 0.6  +1.9 ± 0.6
CC(=O)O[SiH2]OCS>>CC=O.O=[SiH]OCS  59.0 ± 0.6  +43.3 ± 0.6
CC(=O)O[SiH2]OCS>>C=C=O.O[SiH2]OCS  72.5 ± 0.6  +37.9 ± 0.6
CC(=O)O[SiH2]OCS>>C=C(O)O[SiH2]OCS  77.0 ± 0.6  +27.3 ± 0.6
CC(=O)O[SiH2]OCS>>CC1O[SiH2]OCSO1  97.5 ± 0.6  +23.6 ± 0.6